Calculated reactions (electronic energies, gas phase; products apart; ±0.8 kcal/mol)

CC(=O)OC[CH:1]([OH:2])[O:3]C(F)(F)F>>CC(=O)OC[CH:1]=[O:2].FC(F)(F)[OH:3]
broken C1-O3, O2-H4; formed O3-H4
Ea = 48.9 kcal/mol, ΔE = +13.0 kcal/mol

CC([O:3][CH2:2][CH:1](O)OC(F)(F)F)=[O:4]>>CC(=[O:3])[OH:4].O[C:1](OC(F)(F)F)=[CH2:2]
broken C1-H5, C2-O3; formed O4-H5
Ea = 67.2 kcal/mol, ΔE = +17.6 kcal/mol

O=[C:2]([O:1]CC(O)OC(F)(F)F)[CH3:3]>>O=[C:2]=[CH2:3].OC(C[OH:1])OC(F)(F)F
broken O1-C2, C3-H4; formed O1-H4
Ea = 80.6 kcal/mol, ΔE = +39.7 kcal/mol

CC(=O)O[CH2:2][CH:1](OC(F)(F)F)[OH:3]>>CC(=O)O/[CH:2]=[CH:1]/OC(F)(F)F.[OH2:3]
broken C1-O3, C2-H4; formed O3-H4
Ea = 82.3 kcal/mol, ΔE = +24.6 kcal/mol

CC(=O)O[CH2:2][CH:1](OC(F)(F)F)[OH:3]>>CC(=O)O[CH3:2].FC(F)(F)O[CH:1]=[O:3]
broken C1-C2, O3-H4; formed C2-H4
Ea = 107.6 kcal/mol, ΔE = +11.5 kcal/mol